Lowest calculated barriers found (gas phase, no zero-point energy; reactants and products apart; closed-shell steps only; machine-learned potential, ±0.7 kcal/mol)

**C=C(O)CCC.COCC(O)P**

| product | barrier (kcal/mol) | reaction energy (kcal/mol) | kind |
|---|---|---|---|
| CCC[C@H](O)CO[C@H](P)COC | 63.4 | -8.4 | addition |
| CCC[C@H](O)CO[C@@H](P)COC | 69.0 | -11.2 | addition |
| C=C(CCC)[C@H](OC)[C@H](O)P.O | 100.1 | -4.6 |  |

---

**C/N=N/C#CCl.SCC1=NS1**

| product | barrier (kcal/mol) | reaction energy (kcal/mol) | kind |
|---|---|---|---|
| C/N=N/C1=C(Cl)C2(CS)N=S12 | 16.3 | -22.5 | [3+2] cycloaddition |
| CN1N=C=C(Cl)C2(CS)SN12 | 22.8 | -18.9 | [4+2] cycloaddition |
| C/N=N/[C]C(Cl)SCC1=NS1 | 32.4 | -28.8 | addition |

---

**C/C(=[NH+]\[BH2-]O)OC(F)(F)F**

| product | barrier (kcal/mol) | reaction energy (kcal/mol) | kind |
|---|---|---|---|
| C/C(=N\[BH2-][OH2+])OC(F)(F)F | 23.6 | 11.4 | [1,3] hydrogen shift |
| BNC(C)(O)OC(F)(F)F | 28.1 | -3.5 | [1,3] shift of a group |
| C/C(=N\BO)OC(F)(F)F.[H][H] | 39.8 | -6.6 | loss of hydrogen |
| BO.CC#N.F.O=C(F)F | 40.4 | 19.7 |  |

---

**CCOC#CONC**

| product | barrier (kcal/mol) | reaction energy (kcal/mol) | kind |
|---|---|---|---|
| C=N.CCOC=C=O | 12.4 | -49.4 |  |
| C=C.CNOC=C=O | 31.5 | -13.9 | loss of ethylene |

---

**C=C([O-])c1ccc(OC)cc1**

| product | barrier (kcal/mol) | reaction energy (kcal/mol) | kind |
|---|---|---|---|
| COc1c[c-]c(C(C)=O)cc1 | 42.2 | 21.9 | [1,4] hydrogen shift |
| COC1=C[CH-]C2=CC1CC2=O | 101.2 | 84.2 | ring closure (ring of 5) |
| COc1ccc(/C=C\[O-])cc1 | 103.8 | -6.2 |  |

---

**C=C/C(C)=C(\C)C(O)=S**

| product | barrier (kcal/mol) | reaction energy (kcal/mol) | kind |
|---|---|---|---|
| C=C/C(C)=C(\C)C(=O)S | 29.1 | -2.2 | [1,3] hydrogen shift |
| C=CC(=C)/C(C)=C(/O)S | 32.8 | 14.8 | [1,5] hydrogen shift |
| C=C(C(O)=S)/C(C)=C\C | 38.0 | -0.4 | [1,5] hydrogen shift |
| CC1=CCC1(C)C(O)=S | 42.3 | 5.6 | ring closure (ring of 4) |
| C=C[C@H](C)[C@@]1(C)SC1=O | 55.0 | 5.2 |  |